Computed barriers and reaction energies (gas phase, no zero-point energy; products apart; closed-shell steps only; ±0.6 kcal/mol)

FC[C:2]1([NH2:1])C[O:3]1 → FC[C:2](C[OH:3])=[NH:1] (rearrangement): broken N1–H4, C2–O3; formed O3–H4; barrier 31.5 kcal/mol, reaction energy -13.3 kcal/mol

N[C:1]1(CF)[CH2:2][O:3]1 → N[CH:1](CF)[CH:2]=[O:3] (rearrangement): broken C1–O3, C2–H4; formed C1–H4; barrier 34.8 kcal/mol, reaction energy -15.5 kcal/mol

N[C:1]1([CH2:2]F)C[O:3]1 → N/[C:1](C[OH:3])=[CH:2]\F (rearrangement): broken C1–O3, C2–H4; formed O3–H4; barrier 41.5 kcal/mol, reaction energy -10.1 kcal/mol

C[C@H:1]([F:2])[C@H:3](C=N)N1CC1 → C/[CH:1]=[C:3](\C=N)N1CC1.[FH:2] (loss of hydrogen fluoride): broken C1–F2, C3–H4; formed F2–H4; barrier 61.4 kcal/mol, reaction energy 11.3 kcal/mol

C[C@@H:1]([C@H](C=N)[N:3]1C[CH2:4]1)[F:2] → C[C@H:1]1[C@H](C=N)[N:3]1C[CH2:4][F:2] (rearrangement): broken C1–F2, N3–C4; formed C1–N3, F2–C4; barrier 81.6 kcal/mol, reaction energy 0.1 kcal/mol

C[C@H](F)[C@@H](N1C[CH2:3]1)[CH:1]=[NH:2] → C[C@H](F)[C@H]1N2C[C@@H:3]2[C@@H:1]1[NH2:2] (rearrangement): broken C3–H4; formed C1–C3, N2–H4; barrier 94.1 kcal/mol, reaction energy 4.3 kcal/mol

N=CC(=[S:1])[O:2][CH2:3]C#[C:4]OC=S → N=CC([S:1][C:4](=C=[CH2:3])OC=S)=[O:2] ([3,3] sigmatropic shift): broken O2–C3; formed S1–C4; barrier 27.2 kcal/mol, reaction energy -18.6 kcal/mol